Isomers, calculated energies in eV (gas phase, electronic energies; best shapes found; from a machine-learned potential, ±0.03 eV)

CC#CC(Br)=C=CC=N  0.00
CC#CC(Br)C#CC=N  0.31
CC#CC(Br)=C=C=CN  0.34
C=C=C=C(Br)C=C=CN  0.50
C=C=C1C(Br)=C1/C=C\N  0.82